Calculated reaction energies (gas phase, no zero-point energy; products apart; closed-shell steps only; ±0.6 kcal/mol)

CC[C:2](C(C)[C:3]#[C:4]OC)=[CH2:1]>>CC[C@:2]12[C@@H](C)[C:3]1=[C:4](OC)[CH2:1]2
formed C1-C4, C2-C3
reaction energy 27.9 kcal/mol

CC[C:2](=[CH2:1])[CH:3](C)C#[C:4]OC>>CC[C:2]#[CH:1].CO[CH:4]=C=[CH:3]C
broken C1-H5, C2-C3; formed C4-H5
reaction energy 27.2 kcal/mol

CCC[CH2:1][C:2](C)(C)[Cl:3]>>CCC[CH:1]=[C:2](C)C.[ClH:3]
broken C1-H4, C2-Cl3; formed Cl3-H4
reaction energy 20.2 kcal/mol

CCCC[C:1](C)([CH3:2])[Cl:3]>>CCCC[C:1](C)=[CH2:2].[ClH:3]
broken C1-Cl3, C2-H4; formed Cl3-H4
reaction energy 21.4 kcal/mol

CC[CH2:1][CH2:2][C:3](C)(C)[Cl:4]>>CC[CH2:1][C:3](C)(C)[CH2:2][Cl:4]
broken C1-C2, C3-Cl4; formed C1-C3, C2-Cl4
reaction energy 2.5 kcal/mol